Computed activation energies (electronic energies, gas phase; from a machine-learned potential, ±0.02 eV)

Start: COC(=C=O)OCN
* C=N.COC(=O)C=O, barrier 1.02 eV
* C=O.NCOC#CO, barrier 2.97 eV